Calculated reactions and barriers (gas phase, no zero-point energy; products apart; closed-shell steps only)

C=NB1CC[SiH2:1][C:2]1=[CH2:3] → C=NB(CC[SiH3:1])[C:2]#[CH:3] (rearrangement): broken Si1–C2, C3–H4; formed Si1–H4; ΔE 1.24 ± 0.02 eV; Ea = 3.37 ± 0.02 eV

C=NB1C[CH2:1][SiH2][C:2]1=[CH2:3] → C=NB1C[C@H:1]2[SiH2][C@@:2]12[CH3:3] (rearrangement): broken C1–H4; formed C1–C2, C3–H4; ΔE 1.41 ± 0.03 eV; Ea = 3.63 ± 0.09 eV

C[N:3]([N:2]=C=[CH2:1])[CH2:4]C → C([CH3:1])#[N:2].C/[N:3]=[CH:4]/C (fragmentation): broken N2–N3, C4–H5; formed C1–H5; ΔE -1.52 ± 0.02 eV; Ea = 1.26 ± 0.03 eV

CC[N:3]([N:2]=C=[CH2:1])[CH3:4] → C([CH3:1])#[N:2].CC[N:3]=[CH2:4] (fragmentation): broken N2–N3, C4–H5; formed C1–H5; ΔE -1.34 ± 0.02 eV; Ea = 1.30 ± 0.03 eV

C[N:3]([N:2]=C=[CH2:1])[CH2:4]C → C([CH3:1])#[N:2].C/[N:3]=[CH:4]\C (fragmentation): broken N2–N3, C4–H5; formed C1–H5; ΔE -1.36 ± 0.02 eV; Ea = 1.39 ± 0.03 eV

CC[CH:1](CC)[CH2:2][NH2:3] → CC[C:1](CC)=[CH2:2].[NH3:3] (loss of ammonia): broken C1–H4, C2–N3; formed N3–H4; ΔE 0.50 ± 0.02 eV; Ea = 3.19 ± 0.02 eV

CC[CH:1]([CH2:2]C)[CH2:3]N → CC/[CH:1]=[CH:2]\C.N[CH3:3] (loss of methylamine): broken C1–C3, C2–H4; formed C3–H4; ΔE 1.02 ± 0.02 eV; Ea = 3.64 ± 0.09 eV

C[CH2:1][CH:2](CN)[CH2:3]C → C/[CH:3]=[CH:2]/CN.C[CH3:1] (loss of ethane): broken C1–C2, C3–H4; formed C1–H4; ΔE 0.90 ± 0.02 eV; Ea = 4.08 ± 0.09 eV

CC[CH:1]([CH2:2]C)[CH2:3][NH2:4] → CC[CH:1]([CH2:3][CH2:2]C)[NH2:4] (rearrangement): broken C1–C2, C3–N4; formed C1–N4, C2–C3; ΔE -0.08 ± 0.02 eV; Ea = 5.09 ± 0.02 eV

O=C1C[CH:4]=C[NH:3][N:2]([CH3:1])C1CCl → O=C(C[CH2:4]C=[NH:3])C(CCl)[N:2]=[CH2:1] (rearrangement): broken C1–H5, N2–N3; formed C4–H5; ΔE -0.53 ± 0.03 eV; Ea = 1.89 ± 0.03 eV

C[N:1]1[NH:2]C=[CH:3]CC(=O)[CH:4]1CCl → C/[N:1]=[C:4](\CCl)C(=O)C[CH2:3]C=[NH:2] (rearrangement): broken N1–N2, C4–H5; formed C3–H5; ΔE -0.68 ± 0.03 eV; Ea = 2.00 ± 0.03 eV

C[N:1]1NC=C[CH2:2]C(=O)C1CCl → C[NH+:1]1NC=C[CH:2]=C([O-])C1CCl (hydrogen shift): broken C2–H3; formed N1–H3; ΔE 1.54 ± 0.03 eV; Ea = 2.12 ± 0.03 eV

CN1C(CCl)[C:3](=[O:4])C[CH:2]=C[NH:1]1 → CN1[C@H](CCl)[C@@:3]2([OH:4])C[C@H:2]2C=[N:1]1 (rearrangement): broken N1–H5; formed C2–C3, O4–H5; ΔE 0.27 ± 0.03 eV; Ea = 3.10 ± 0.04 eV